Calculated reactions, lowest barriers found (electronic energies, gas phase; reactants and products apart; closed-shell steps only)

# F[C@]12BS[C@H]1O2.N#CC(O)N=O
- O=N[C@@H](O)C1=NBS[C@H]2O[C@@]12F: barrier 16.8 ± 0.8 kcal/mol, ΔE = -53.8 ± 0.8 kcal/mol


# CC=C=NC
- [CH2-][N+]#CCC: barrier 65.7 ± 0.3 kcal/mol, ΔE = 20.1 ± 0.4 kcal/mol  ([1,4] hydrogen shift)
- C=C/C=N/C: barrier 73.2 ± 0.4 kcal/mol, ΔE = -8.8 ± 0.4 kcal/mol  ([1,3] hydrogen shift)
- C=N/C=C\C: barrier 75.6 ± 0.3 kcal/mol, ΔE = -7.6 ± 0.4 kcal/mol  ([1,3] hydrogen shift)
- C=NC#CC.[H][H]: barrier 81.7 ± 0.4 kcal/mol, ΔE = 44.2 ± 0.4 kcal/mol  (loss of hydrogen)


# CC1=CC(C)C(Br)=C1C
- CC1=CC(C)=C(C)C1Br: barrier 34.2 ± 0.6 kcal/mol, ΔE = -1.0 ± 0.6 kcal/mol  ([1,5] hydrogen shift)
- CC1=C(C)C(C)(Br)C=C1: barrier 50.3 ± 0.6 kcal/mol, ΔE = -0.1 ± 0.6 kcal/mol  ([1,5] shift of a group)
- CC1=C(C)[C@H]2C[C@H]2[C@@H]1Br: barrier 77.1 ± 0.6 kcal/mol, ΔE = 8.5 ± 0.6 kcal/mol


# CNOC(F)=C=C(O)C(C)C
- C=N.CC(C)/C(O)=C\C(=O)F: barrier 20.1 ± 0.9 kcal/mol, ΔE = -61.1 ± 0.8 kcal/mol
- CN/C(C(=O)F)=C(\O)C(C)C: barrier 27.2 ± 2.1 kcal/mol, ΔE = -82.0 ± 0.8 kcal/mol  ([1,3] shift of a group)
- CC(C)C(O)C#CF.CN=O: barrier 62.9 ± 0.8 kcal/mol, ΔE = 41.2 ± 0.8 kcal/mol
- C=CC.CNOC(F)C#CO: barrier 66.2 ± 0.8 kcal/mol, ΔE = 34.4 ± 0.8 kcal/mol  (loss of propene)


# CN1CN1SCSC1NO1
- CN1CN1S(=O)CSC=N: barrier 22.0 ± 0.7 kcal/mol, ΔE = -44.3 ± 0.7 kcal/mol
- CN1CN1SCSNC=O: barrier 30.1 ± 2.1 kcal/mol, ΔE = -59.0 ± 0.7 kcal/mol
- C=NCNSCSC1NO1: barrier 38.8 ± 0.7 kcal/mol, ΔE = -33.2 ± 0.7 kcal/mol


# C=NCSCN.CC(F)C=O
- C[C@H](F)[C@@H](O)C/N=C/SCN: barrier 29.6 ± 0.8 kcal/mol, ΔE = -29.6 ± 0.8 kcal/mol  (addition)
- NCSCNCCC(F)C=O: barrier 89.6 ± 0.8 kcal/mol, ΔE = -20.8 ± 0.8 kcal/mol  (addition)


# C=C(C)[C@H](Cl)C[C@@H](C)O
- C/C(=C/CC(C)O)CCl: barrier 51.7 ± 2.1 kcal/mol, ΔE = 0.3 ± 0.6 kcal/mol  ([1,3] shift of a group)
- C[C@@H]1C[C@@H](Cl)C(C)(C)O1: barrier 53.0 ± 0.6 kcal/mol, ΔE = -14.0 ± 0.6 kcal/mol
- C=CCC(Cl)C(=C)C.O: barrier 69.6 ± 0.6 kcal/mol, ΔE = 14.6 ± 0.6 kcal/mol  (loss of water)
- C=C(C)C(Cl)/C=C/C.O: barrier 69.9 ± 0.6 kcal/mol, ΔE = 13.2 ± 0.6 kcal/mol  (loss of water)
- C.C=C(C)C(Cl)CC=O: barrier 90.5 ± 0.6 kcal/mol, ΔE = 12.7 ± 0.6 kcal/mol  (loss of methane)
- C=C(C)C(C)Cl.CC=O: barrier 91.8 ± 0.6 kcal/mol, ΔE = 12.8 ± 0.6 kcal/mol  (loss of acetaldehyde)
- CC1(C)[C@H](Cl)C[C@@]1(C)O: barrier 96.3 ± 0.7 kcal/mol, ΔE = -1.7 ± 0.6 kcal/mol


# CCC(CC)(CS)C(C)C
- C=S.CCC(CC)C(C)C: barrier 76.6 ± 0.7 kcal/mol, ΔE = 25.6 ± 0.7 kcal/mol
- C/C=C(/CC)C(C)C.CS: barrier 106.4 ± 0.7 kcal/mol, ΔE = 18.9 ± 0.7 kcal/mol  (loss of methanethiol)